Calculated barriers (gas phase, electronic energies; relative to separate molecules; closed-shell steps only)

**C=NCC1=C=CNCC1**
  C#N.C=C1C=CNCC1   barrier 24 ± 1 kcal/mol
  C#CC(=C)CN=C.C=N   barrier 42 ± 1 kcal/mol
  C=NCC1C#CCCN1   barrier 47 ± 1 kcal/mol
  C=N/C=C1\C=CNCC1   barrier 52 ± 1 kcal/mol
  C=NCC1=CC=NCC1   barrier 82 ± 1 kcal/mol

**C/N=C1/CC=N1.ClC1=C=NCN1**
  C/N=C1/C[C@H]2C3=NCN[C@]3(Cl)N12   barrier -6 ± 1 kcal/mol
  C/N=C1/C[C@H]([C@]2(Cl)C#[N+]CN2)[N-]1   barrier 17 ± 2 kcal/mol

**C=C(/N=C/CC)C(=S)SC**
  CCC1CC(C(=S)SC)=N1   barrier 40 ± 1 kcal/mol
  C=S.CC/C=N/C(C)=C=S   barrier 56 ± 1 kcal/mol
  C=C=C(S)SC.CCC#N   barrier 56 ± 1 kcal/mol
  C=C(N/C=C/C)C(=S)SC   barrier 71 ± 1 kcal/mol

**C#C/C=C/OCNC(C)=O**
  C#C/C=C/O.C=NC(C)=O   barrier 61 ± 1 kcal/mol
  C#CC#C.CC(=O)NCO   barrier 76 ± 1 kcal/mol
  C#C/C=C/OCN.C=C=O   barrier 76 ± 1 kcal/mol
  C.C#C/C=C/OCN=C=O   barrier 87 ± 1 kcal/mol